Isomers by computed energy, kcal/mol (gas phase, electronic energies; best shapes found; from a machine-learned potential, ±0.4 kcal/mol)

| isomer | energy |
|---|---|
| C=C=CN[SiH2]NC | 0.0 |
| C=C/C=N/N(C)[SiH3] | 23.4 |
| C=C=CNN(C)[SiH3] | 52.3 |
| C=C=[C-]N[NH+](C)[SiH3] | 112.9 |

| isomer | energy |
|---|---|
| C=C1SC1PO | 0.0 |
| C=C1C(S)P1O | 0.8 |
| OPC=C=CS | 9.2 |
| C#CC(S)PO | 10.7 |
| O[PH]12C=C1C2S | 45.1 |